Computed reactant, transition state and product (electronic energies, gas phase; from a machine-learned potential, ±0.3 kcal/mol)

COC1C=C1CO → C=O.OCC1=CC1 (loss of formaldehyde)

15
reactant, positions in Å
C -1.23 -2.11 -0.36
O -0.13 -1.24 -0.16
C -0.49 -0.08 0.55
C -1.04 1.09 -0.18
C 0.21 1.16 0.17
C 1.57 1.74 0.16
O 2.49 0.85 -0.45
H -1.66 -2.42 0.60
H -0.86 -2.98 -0.89
H -2.00 -1.62 -0.95
H -0.78 -0.31 1.58
H -1.88 1.54 -0.67
H 1.88 1.97 1.18
H 1.58 2.67 -0.42
H 2.14 -0.05 -0.34

15
transition state, 44.8 kcal/mol above the reactant
C -0.83 -1.71 -0.44
O -0.02 -1.56 0.56
C -0.49 0.16 1.21
C -1.22 0.65 0.04
C 0.09 1.03 0.36
C 1.42 1.41 -0.17
O 1.96 0.28 -0.83
H -1.79 -2.19 -0.25
H -0.39 -1.93 -1.42
H -1.27 -0.47 -0.71
H -0.60 -0.08 2.25
H -2.14 1.17 -0.17
H 2.06 1.74 0.65
H 1.35 2.22 -0.90
H 1.67 -0.50 -0.34

15
product, 8.4 kcal/mol relative to the reactant
C -0.07 -2.40 -0.71
O 0.82 -2.30 0.09
C -1.00 1.01 1.42
C -1.54 0.82 0.03
C -0.12 1.05 0.47
C 1.27 1.24 0.00
O 1.70 0.23 -0.89
H -0.79 -3.22 -0.66
H -0.18 -1.67 -1.53
H -1.85 -0.18 -0.29
H -1.26 1.10 2.46
H -2.09 1.62 -0.45
H 1.93 1.32 0.87
H 1.33 2.18 -0.55
H 1.65 -0.61 -0.42

Bond lengths, start to saddle to product (Å; atoms in order): C1-H10 1.09, 1.34, 2.87; O2-C3 1.41, 1.89, 4.00; C4-H10 2.98, 1.35, 1.09


O=C=C/C=C/Oc1ccccc1 → O=C1C=C[C@@H]2O[C@@]23C=CC=C[C@@H]13

20
reactant, positions in Å
C -0.65 -0.51 1.30
C -1.72 -0.62 2.08
C -2.18 -1.90 2.64
C -1.32 -2.81 3.06
O -0.57 -3.61 3.43
O -0.16 0.72 0.96
C 0.40 0.83 -0.29
C 0.04 0.02 -1.36
C 0.64 0.21 -2.60
C 1.59 1.21 -2.78
C 1.93 2.03 -1.70
C 1.35 1.84 -0.46
H -0.07 -1.36 0.96
H -2.28 0.27 2.34
H -3.22 -2.13 2.75
H -0.72 -0.74 -1.23
H 0.36 -0.42 -3.43
H 2.04 1.36 -3.74
H 2.67 2.81 -1.83
H 1.60 2.46 0.39

20
transition state, 59.5 kcal/mol above the reactant
C -0.83 0.84 1.58
C -1.87 -0.13 1.67
C -1.48 -1.43 1.41
C -0.29 -1.69 0.74
O 0.75 -2.18 0.56
O -0.98 1.94 0.73
C -0.13 0.96 0.10
C -0.63 0.05 -0.90
C 0.22 -0.42 -1.90
C 1.57 -0.15 -1.86
C 2.09 0.70 -0.86
C 1.28 1.26 0.08
H -0.06 0.90 2.34
H -2.91 0.17 1.61
H -2.15 -2.28 1.44
H -1.70 -0.12 -0.96
H -0.18 -1.05 -2.68
H 2.24 -0.57 -2.60
H 3.15 0.93 -0.84
H 1.66 1.94 0.83

20
product, 9.2 kcal/mol relative to the reactant
C -0.73 0.75 1.53
C -1.55 -0.42 1.88
C -1.87 -1.36 0.98
C -1.37 -1.32 -0.41
O -1.71 -2.17 -1.21
O -1.28 1.63 0.52
C -0.13 0.85 0.19
C -0.39 -0.24 -0.83
C 0.89 -0.88 -1.33
C 2.06 -0.26 -1.24
C 2.17 1.07 -0.64
C 1.13 1.61 0.02
H -0.25 1.28 2.34
H -1.90 -0.50 2.90
H -2.49 -2.21 1.23
H -0.86 0.24 -1.70
H 0.78 -1.84 -1.82
H 2.96 -0.72 -1.64
H 3.10 1.61 -0.73
H 1.18 2.58 0.48

Changing bonds at start, saddle and product (Å; atoms numbered as listed): C1-C7 2.33, 1.63, 1.48; C4-C8 5.42, 2.41, 1.53


C#CCC#COCC → C#CCC=C=O.C=C (loss of ethylene)

16
reactant, positions in Å
C 0.67 1.95 -2.89
C -0.21 1.18 -2.58
C -1.28 0.26 -2.21
C -1.05 -0.38 -0.91
C -0.88 -0.90 0.16
O -0.71 -1.47 1.32
C 0.62 -1.26 1.87
C 0.82 0.18 2.28
H 1.45 2.62 -3.15
H -1.38 -0.50 -2.99
H -2.23 0.81 -2.18
H 1.35 -1.56 1.12
H 0.67 -1.93 2.71
H 0.08 0.47 3.03
H 0.72 0.84 1.42
H 1.82 0.31 2.70

16
transition state, 34.0 kcal/mol above the reactant
C 1.00 2.16 -2.31
C 0.04 1.48 -2.06
C -1.12 0.65 -1.73
C -0.84 -0.34 -0.67
C -0.66 -1.50 -0.24
O -0.32 -2.35 0.57
C 0.62 -1.32 2.04
C 0.54 0.05 1.72
H 1.85 2.76 -2.53
H -1.45 0.12 -2.63
H -1.95 1.30 -1.44
H 1.52 -1.88 1.84
H -0.06 -1.76 2.75
H -0.11 0.65 2.34
H -0.09 0.06 0.62
H 1.47 0.53 1.42

16
product, -13.3 kcal/mol relative to the reactant
C 0.95 1.94 -3.03
C 0.06 1.25 -2.58
C -1.02 0.43 -2.03
C -0.71 -0.07 -0.64
C -0.57 -1.35 -0.38
O -0.46 -2.49 -0.17
C 0.62 -1.14 2.74
C 0.76 0.19 2.74
H 1.73 2.54 -3.42
H -1.21 -0.41 -2.70
H -1.93 1.02 -2.01
H 1.27 -1.77 2.15
H -0.14 -1.62 3.33
H 0.11 0.82 3.33
H -0.55 0.60 0.18
H 1.53 0.68 2.16

Changing bonds at start, saddle and product (Å; atoms numbered as listed): O6-C7 1.45, 2.03, 3.39; C8-H15 1.09, 1.26, 2.91; C4-H15 3.17, 1.55, 1.08